Ring opening: 12 computed examples (electronic energies, gas phase; closed-shell steps only)

reaction energy in kcal/mol
CC1(O)ONC1=S>>C/C(O)=C(/[S-])[NH+]=O  3.6 ± 2.1
C/N=C1\C\C1=N\C#N>>C=C(C#[N+]C)N=C=[N-]  -9.0 ± 0.6
CCN1C2=C1CC2>>C=C1C(=C)N1CC  -65.0 ± 0.5
CC(=O)C1(N)CN1>>C=[NH+]/C(N)=C(\C)[O-]  8.9 ± 0.5
FC1=CPC1>>C=C(F)C=P  2.1 ± 0.3
C=C=C(C)C1NO1>>C=C=C(C)/C=[NH+]/[O-]  -8.5 ± 0.5
O=C(C#CBr)C1=CCC1S>>C=C/C(=C\S)C(=O)C#CBr  -9.1 ± 0.7
C=NC1=NNCC1>>C=NC(=C)[N-][NH+]=C  34.7 ± 0.5
CCC1=CCC1C>>C=C/C(=C\C)CC  -8.0 ± 0.3
O=C=C1C=NSC1(F)Cl>>[O+]#CC(/C=N/[S-])=C(/F)Cl  59.0 ± 2.1
C/C(N)=C1\CP(N)N(C)O1>>C[N+]#P(N)C/C([O-])=C(\C)N  4.0 ± 2.1
C1SC2NN12>>C1=[NH+][N-]CS1  -16.3 ± 0.4